Calculated start, saddle point and product (gas phase, no zero-point energy; machine-learned potential, ±0.5 kcal/mol)

COCC([SiH3])C=[OH+] → C[OH+]CC([SiH3])C=O ([1,5] hydrogen shift)

18
reactant, positions in Å
C 0.620 -0.276 -0.394
C 0.025 -1.583 -0.273
O -1.181 -1.770 0.033
Si 1.279 -0.099 -2.227
H 1.568 -0.282 0.155
H 0.600 -2.485 -0.469
H -1.546 -0.860 0.388
H 1.842 1.256 -2.242
H 2.277 -1.157 -2.412
H 0.113 -0.243 -3.106
C -0.326 0.894 -0.071
O -1.340 0.523 0.866
C -0.929 0.643 2.240
H 0.237 1.748 0.301
H -0.868 1.205 -0.964
H -0.047 0.032 2.438
H -1.761 0.301 2.845
H -0.717 1.687 2.454

18
transition state, 1 kcal/mol above the reactant
C 0.627 -0.274 -0.425
C 0.009 -1.594 -0.285
O -1.164 -1.746 0.096
Si 1.315 -0.083 -2.229
H 1.541 -0.276 0.181
H 0.579 -2.495 -0.523
H -1.485 -0.682 0.519
H 1.890 1.267 -2.261
H 2.309 -1.146 -2.414
H 0.159 -0.221 -3.126
C -0.332 0.879 -0.104
O -1.346 0.480 0.859
C -0.948 0.603 2.247
H 0.194 1.748 0.282
H -0.903 1.174 -0.982
H -0.052 0.014 2.439
H -1.779 0.235 2.835
H -0.771 1.653 2.454

18
product, 0 kcal/mol relative to the reactant
C 0.582 -0.285 -0.440
C -0.059 -1.623 -0.334
O -1.218 -1.775 0.040
Si 1.367 -0.067 -2.191
H 1.446 -0.283 0.235
H 0.534 -2.506 -0.594
H -1.571 -0.496 0.644
H 1.948 1.281 -2.194
H 2.370 -1.128 -2.336
H 0.266 -0.193 -3.157
C -0.391 0.849 -0.163
O -1.359 0.495 0.901
C -0.858 0.591 2.270
H 0.097 1.766 0.152
H -1.034 1.053 -1.015
H 0.044 -0.006 2.376
H -1.652 0.220 2.906
H -0.668 1.641 2.460

Bond lengths, start to saddle to product (Å; atoms in order): O3–H7 1.04, 1.19, 1.46; H7–O12 1.48, 1.22, 1.05


COC1=NN=NC1 → COC1C=NN=N1 ([1,5] hydrogen shift)

12
reactant, positions in Å
C 0.182 1.596 -1.280
O -0.003 0.183 -1.095
C -0.009 -0.207 0.164
N 0.145 0.547 1.193
N 0.059 -0.347 2.325
N -0.131 -1.537 1.997
C -0.204 -1.628 0.543
H 0.155 1.753 -2.351
H -0.619 2.140 -0.785
H 1.137 1.901 -0.862
H -1.174 -2.025 0.242
H 0.573 -2.292 0.167

12
transition state, 39 kcal/mol above the reactant
C 0.582 1.808 -0.541
O -0.317 1.071 0.301
C -0.276 -0.250 0.112
N 0.020 -0.874 -1.069
N -0.299 -2.139 -0.922
N -0.797 -2.419 0.291
C -0.817 -1.271 0.980
H 0.455 2.846 -0.260
H 0.331 1.655 -1.586
H 1.608 1.490 -0.361
H -1.157 -1.168 1.996
H 0.511 -0.832 0.924

12
product, +15 kcal/mol relative to the reactant
C 0.497 1.805 -0.408
O -0.401 0.895 0.218
C 0.070 -0.403 0.211
N 0.066 -1.027 -1.132
N -0.575 -2.079 -1.114
N -1.172 -2.340 0.248
C -0.808 -1.352 0.959
H 0.046 2.788 -0.322
H 0.638 1.551 -1.457
H 1.463 1.798 0.104
H -1.090 -1.252 1.997
H 1.110 -0.467 0.564

Bond lengths, start to saddle to product (Å; atoms in order): C7–H12 1.09, 1.40, 2.15; C3–H12 2.16, 1.27, 1.10


OC1=CB1 → BC=C=O

7
reactant, positions in Å
O 0.439 -1.476 0.753
C 0.076 -0.347 0.145
C 0.205 0.979 0.348
B -0.528 0.548 -0.853
H 0.117 -2.215 0.231
H 0.633 1.679 1.046
H -1.127 0.777 -1.840

7
transition state, 59 kcal/mol above the reactant
O 0.511 -1.613 0.871
C 0.224 -0.438 0.391
C 0.222 0.916 0.376
B -0.475 0.337 -0.765
H -0.164 -1.402 -0.241
H 0.583 1.740 0.964
H -1.086 0.406 -1.768

7
product, -19 kcal/mol relative to the reactant
O 0.913 -1.599 1.533
C 0.592 -0.635 0.997
C 0.192 0.447 0.332
B -0.578 0.180 -0.933
H -0.784 -0.945 -1.264
H 0.450 1.408 0.749
H -0.970 1.091 -1.585

Changing bonds at start, saddle and product (Å; atoms numbered as listed): O1–H5 0.96, 1.32, 3.34; C2–B4 1.47, 1.56, 2.40; B4–H5 3.04, 1.84, 1.19